Calculated reactions (gas phase, no zero-point energy; relative to separate molecules; closed-shell steps only; machine-learned potential)

Start: CC1=C(S)CC1.S=NC1NS1

| product | barrier (kcal/mol) | kind |
|---|---|---|
| C[C@@]12CC[C@]1(S)SNC=NS2 | -2 ± 2 |  |
| C[C@@]1(S/N=C2/NS2)CC[C@H]1S | 12 ± 2 | addition |

Start: CO[C@@]1(SC)[C@H](C)[C@@H]1O

| product | barrier (kcal/mol) | kind |
|---|---|---|
| CCC(C=O)(OC)SC | 65 ± 2 |  |

Start: CP1COC1=S.ClC1CCCN1

| product | barrier (kcal/mol) | kind |
|---|---|---|
| CP1CO[C@@]1(S)N1CCC[C@H]1Cl | 26 ± 1 | addition |
| C1=NCCC1.CP(Cl)COC=S | 62 ± 1 |  |

Start: C=C=N/C(C)=C(\S)[SiH2]C=C

| product | barrier (kcal/mol) | kind |
|---|---|---|
| C=C[SiH2]c1sc(C)nc1C | 29 ± 1 |  |
| C=C[SiH2]C1SC(=C)N=C1C | 47 ± 1 |  |
| C=C=C(S)[SiH2]C=C.CC#N | 52 ± 1 |  |

Start: C=NN(C)C(O)(CC)C(=C)O

| product | barrier (kcal/mol) | kind |
|---|---|---|
| C=C(O)C(=O)CC.C=NNC | 52 ± 1 |  |
| C=NN(C)C(O)(CC)C(C)=O | 61 ± 1 | [1,3] hydrogen shift |
| C#CC(O)(CC)N(C)N=C.O | 90 ± 1 | loss of water |

Start: CC/N=C(\C)C(C)OCC

| product | barrier (kcal/mol) | kind |
|---|---|---|
| C/C=C(\C)NCC.CC=O | 53 ± 1 | loss of acetaldehyde |
| C=C/C(C)=N/CC.CCO | 72 ± 1 | loss of ethanol |
| C=C.CC/N=C(\C)C(C)O | 74 ± 1 | loss of ethylene |
| CCC.CCOC(C)C#N | 117 ± 2 |  |